Lowest calculated barriers found (electronic energies, gas phase; reactants and products apart; closed-shell steps only; machine-learned potential)

Reactions of CCCS/C=N/C
- C=CC.CNC=S: activation energy 48 ± 1 kcal/mol, ΔE = 14 ± 1 kcal/mol  (loss of propene)
- C/N=C/S.C=CC: activation energy 80 ± 1 kcal/mol, ΔE = 25 ± 1 kcal/mol  (loss of propene)
- C/N=C/CCCS: activation energy 97 ± 1 kcal/mol, ΔE = 4 ± 1 kcal/mol

Reactions of C[C@@H]1OCC[C@H](O)O1
- CC(O)OCCC=O: activation energy 48 ± 1 kcal/mol, ΔE = 7 ± 1 kcal/mol
- C=COCCC(O)O: activation energy 67 ± 1 kcal/mol, ΔE = 18 ± 1 kcal/mol
- CC1OC=CCO1.O: activation energy 70 ± 1 kcal/mol, ΔE = 17 ± 1 kcal/mol  (loss of water)
- C=COC(O)CCO: activation energy 70 ± 1 kcal/mol, ΔE = 20 ± 1 kcal/mol
- CC(O)OC/C=C/O: activation energy 78 ± 1 kcal/mol, ΔE = 17 ± 1 kcal/mol
- C=C[C@H](O)O[C@H](C)O: activation energy 82 ± 1 kcal/mol, ΔE = 12 ± 1 kcal/mol
- CCOC(C)OC=O: activation energy 85 ± 1 kcal/mol, ΔE = -2 ± 1 kcal/mol

Reactions of CCC1CC(C)(C)S1
- C=C(C)CC(S)CC: activation energy 55 ± 2 kcal/mol, ΔE = 6 ± 1 kcal/mol
- C/C=C/CC(C)(C)S: activation energy 58 ± 2 kcal/mol, ΔE = 4 ± 1 kcal/mol
- C=CCC.CC(C)=S: activation energy 59 ± 2 kcal/mol, ΔE = 26 ± 1 kcal/mol  (retro-[2+2] cycloaddition)
- CC1CSC(C)(C)C1: activation energy 84 ± 1 kcal/mol, ΔE = -13 ± 1 kcal/mol

Reactions of CC1=NCC1F.NOC(Br)CCl
- C[C@@]1(NO[C@@H](Br)CCl)NC[C@@H]1F: activation energy 48 ± 1 kcal/mol, ΔE = -18 ± 1 kcal/mol  (addition)

Reactions of BC1(N=C=C=C=S)CN1
- BC1=NC#CC(=S)NC1: activation energy 49 ± 1 kcal/mol, ΔE = 9 ± 1 kcal/mol  ([1,5] shift of a group)
- B/C(C=N)=N/C=C=C=S: activation energy 57 ± 2 kcal/mol, ΔE = 3 ± 1 kcal/mol

Reactions of C[BH-]1C(CN)C(C)[O+]1C
- C/C=C/CN.CBOC: activation energy 21 ± 1 kcal/mol, ΔE = -16 ± 1 kcal/mol  (retro-[2+2] cycloaddition)
- C.CB1O[C@@H](C)[C@@H]1CN: activation energy 82 ± 1 kcal/mol, ΔE = -33 ± 1 kcal/mol  (loss of methane)
- CC.C[C@@H]1OB[C@H]1CN: activation energy 89 ± 1 kcal/mol, ΔE = -16 ± 1 kcal/mol  (loss of ethane)